Computed reactions and their energies (gas phase, no zero-point energy; products apart; closed-shell steps only; from a machine-learned potential, ±0.6 kcal/mol)

CCCN(CC1CC1)OCC
→ C=C.CCCN(O)CC1CC1: ΔE 21 kcal/mol
→ CCC[NH+](C[C-]1CC1)OCC: ΔE 74 kcal/mol
CC(N=C=C1CC1)ON
→ C=CON.N#CC1CC1: ΔE -12 kcal/mol
CN(S)CN(F)CS
→ CN(S)C[NH+](F)C[S-]: ΔE 25 kcal/mol
→ CN(S)CN(S)CF: ΔE -35 kcal/mol
→ CN(S)/C=N/CS.F: ΔE -42 kcal/mol
→ CN(S)C/N=C/S.F: ΔE -35 kcal/mol
→ CN(S)/C=N\CS.F: ΔE -34 kcal/mol
→ CN(S)C/N=C\S.F: ΔE -36 kcal/mol
CO[Si@@](C)(O)[C@@]1(F)CO1
→ CO[Si](C)(O)CC(=O)F: ΔE -44 kcal/mol
→ CO[Si@@](C)(O)[C@H](F)C=O: ΔE -17 kcal/mol
→ CO[Si](C)(O)C(=O)CF: ΔE -14 kcal/mol
→ CO[Si](C)=O.FC1CO1: ΔE 37 kcal/mol
→ C.CO[Si](=O)C1(F)CO1: ΔE 44 kcal/mol
CN[C@@H](C)OC(=C=O)[C@@H](C)N
→ CC(N)C1=C([O-])[NH+](C)C(C)O1: ΔE -3 kcal/mol
→ C=CNC.CC(N)C(=O)C=O: ΔE 0 kcal/mol
→ CN[C@@H](C)C(=O)C(=O)[C@@H](C)N: ΔE -27 kcal/mol
→ C=CC(=C=O)OC(C)NC.N: ΔE 17 kcal/mol
→ C=COC(=C=O)C(C)N.CN: ΔE 25 kcal/mol
→ CC(=O)C(=O)C(C)N.CC=N: ΔE -18 kcal/mol
N#CSC1CO1
→ O=CCN=C=S: ΔE -27 kcal/mol
→ N#CSCC=O: ΔE -23 kcal/mol
→ S=C=NC1CO1: ΔE -7 kcal/mol
→ N#C[S+]1[CH-]CO1: ΔE 39 kcal/mol
→ N#COCC=S: ΔE 1 kcal/mol
C=C(C)C(C)(CS)P(O)S
→ CC(C)=C(C)CS.OP=S: ΔE 3 kcal/mol
→ C=C(C)C(C)(CS)P=S.O: ΔE 25 kcal/mol
→ C=C(C)C(C)CS.OP=S: ΔE 4 kcal/mol
→ C[C@@H]1CSC[C@]1(C)P(O)S: ΔE -17 kcal/mol
CP1CCCPC1O
→ CPCCCPC=O: ΔE 15 kcal/mol
→ CP1C=PCCC1.O: ΔE 6 kcal/mol
→ CP(C=O)CCCP: ΔE 14 kcal/mol
C[C@@]1(S)C[C@H]1Br
→ CC(=S)CCBr: ΔE -12 kcal/mol
→ CC(=S)C(C)Br: ΔE -13 kcal/mol
→ C[C@]1(Br)C[C@@H]1S: ΔE -1 kcal/mol
→ Br.CC1(S)C=C1: ΔE 44 kcal/mol
→ C=C1CC1Br.S: ΔE 34 kcal/mol
→ Br.C[C@@]12C[C@@H]1S2: ΔE 32 kcal/mol
C[C@@](N)(F)[C@@](O)(F)C#CCS
→ CC(N)(F)C(=O)C#CCS.F: ΔE 12 kcal/mol
→ CC(=N)C(O)(F)C#CCS.F: ΔE 15 kcal/mol
→ C[C@@](N)(F)[C@@](O)(F)/C=C1\CS1: ΔE -13 kcal/mol
→ CC(N)(F)C(O)=C=C=CS.F: ΔE 23 kcal/mol
→ C=C(N)F.OC(F)=C=CCS: ΔE 37 kcal/mol
→ C#CCS.CC(N)(F)C(=O)F: ΔE 10 kcal/mol
N=COCCC1=CCC=CO1
→ C=CC1=CCC=CO1.NC=O: ΔE 2 kcal/mol
→ C1=COC2=CCOCNC2C1: ΔE 6 kcal/mol
→ C#CCCOC=N.C=CC=O: ΔE 46 kcal/mol
→ N=COCC[C@@]12C=CC[C@@H]1O2: ΔE 12 kcal/mol
→ N=COCC[C@@]12CC=C[C@@H]1O2: ΔE 12 kcal/mol
→ N=COCC=C=CC/C=C\O: ΔE 32 kcal/mol
→ C#CCCC(=O)CCOC=N: ΔE 17 kcal/mol
CSC(C)(CBr)CCCl
→ C=CC(C)(CBr)SC.Cl: ΔE 20 kcal/mol
→ CCC(Br)(CCCl)SC: ΔE 0 kcal/mol
→ C=C(CBr)CCCl.CS: ΔE 22 kcal/mol
→ C/C(=C/CCl)CBr.CS: ΔE 22 kcal/mol
→ C/C(=C\CCl)CBr.CS: ΔE 22 kcal/mol
→ C/C(=C/Br)CCCl.CS: ΔE 23 kcal/mol
→ CS[C@@H](CCl)[C@H](C)CBr: ΔE 1 kcal/mol